Calculated start, saddle point and product (gas phase, no zero-point energy; ±0.6 kcal/mol)

O=C1SSCC1(O)Cl → O=C1CSSC1(O)Cl

Start (Å)
O 1.82 0.68 -1.32
C 0.88 0.82 -0.60
S 0.00 2.33 -0.36
S -1.42 1.57 0.95
C -1.23 -0.12 0.34
C 0.24 -0.38 0.13
O 0.44 -1.53 -0.59
Cl 1.10 -0.45 1.72
H -1.75 -0.25 -0.61
H -1.65 -0.79 1.09
H 1.30 -1.45 -1.02

Saddle point (Å), 29 kcal/mol above the start
O 1.76 0.42 -1.31
C 0.81 0.72 -0.54
S 0.11 2.22 -0.29
S -1.43 1.51 0.93
C -1.31 -0.22 0.38
C 0.13 -0.52 0.02
O 0.50 -1.53 -0.65
Cl 1.12 -0.33 1.79
H -1.93 -0.39 -0.50
H -1.64 -0.84 1.22
H 1.62 -0.63 -1.30

Product (Å), 9 kcal/mol from the start
O 1.97 0.39 -0.96
C 0.97 0.50 -0.06
S 0.09 2.06 -0.27
S -1.47 1.45 0.94
C -1.47 -0.25 0.30
C -0.10 -0.58 -0.26
O 0.16 -1.57 -0.90
Cl 1.56 0.25 1.64
H -2.20 -0.37 -0.50
H -1.71 -0.93 1.11
H 1.93 -0.53 -1.29

Bond lengths, start to saddle to product (Å; atoms in order): C6–Cl8 1.81, 2.04, 2.65; O7–H11 0.97, 1.58, 2.09; O1–H11 2.22, 1.06, 0.97; C2–Cl8 2.65, 2.57, 1.81


CC1CC(N)=C1C(=O)F → CC1CC(=N)/C1=C(\O)F ([1,5] hydrogen shift)

Start (Å)
C -1.13 -1.63 0.85
C 0.16 -1.06 0.28
C 0.12 -0.70 -1.25
C 0.39 0.72 -0.83
N 0.55 1.85 -1.52
C 0.42 0.42 0.50
C 0.64 1.32 1.58
O 0.83 2.50 1.50
F 0.61 0.72 2.79
H -1.31 -2.64 0.49
H -1.07 -1.67 1.94
H -1.97 -1.00 0.58
H 1.00 -1.70 0.53
H 0.91 -1.16 -1.85
H -0.85 -0.87 -1.72
H 0.72 2.70 -1.02
H 0.48 1.86 -2.52

Saddle point (Å), 22 kcal/mol above the start
C -1.15 -1.70 0.78
C 0.14 -1.12 0.23
C 0.11 -0.73 -1.30
C 0.38 0.70 -0.86
N 0.56 1.90 -1.31
C 0.41 0.35 0.51
C 0.64 1.34 1.41
O 0.82 2.55 1.04
F 0.69 1.14 2.72
H -1.32 -2.70 0.37
H -1.11 -1.78 1.86
H -1.99 -1.07 0.51
H 0.98 -1.77 0.47
H 0.89 -1.17 -1.91
H -0.86 -0.87 -1.77
H 0.75 2.53 -0.12
H 0.53 2.06 -2.30

Product (Å), 19 kcal/mol from the start
C -1.14 -1.66 0.78
C 0.15 -1.09 0.22
C 0.11 -0.74 -1.31
C 0.38 0.72 -0.93
N 0.55 1.87 -1.46
C 0.41 0.38 0.47
C 0.63 1.30 1.42
O 0.82 2.57 1.17
F 0.67 1.04 2.71
H -1.32 -2.66 0.38
H -1.09 -1.73 1.87
H -1.98 -1.03 0.52
H 0.99 -1.73 0.47
H 0.89 -1.20 -1.92
H -0.86 -0.90 -1.78
H 0.78 2.68 0.18
H 0.48 1.86 -2.48

Bond lengths, start to saddle to product (Å; atoms in order): N5–H16 1.01, 1.36, 1.85; O8–H16 2.54, 1.16, 0.99


CCC1=C(C)CN(O)C1 → CCC1=C(C)CN=C1.O (loss of water)

Start (Å)
C 2.51 -0.47 -0.65
C 1.71 -0.18 0.63
C 0.31 0.24 0.33
C -0.83 -0.43 0.52
C -1.04 -1.79 1.10
C -1.99 0.43 0.09
N -1.41 1.54 -0.69
O -1.34 1.04 -2.05
C -0.01 1.60 -0.24
H 2.05 -1.29 -1.20
H 3.53 -0.76 -0.41
H 2.54 0.40 -1.30
H 1.71 -1.07 1.26
H 2.21 0.61 1.19
H -1.51 -2.45 0.37
H -1.72 -1.74 1.96
H -0.11 -2.24 1.42
H -2.73 -0.08 -0.52
H -2.50 0.86 0.97
H -1.83 1.72 -2.53
H 0.62 1.90 -1.07
H 0.07 2.37 0.54

Saddle point (Å), 55 kcal/mol above the start
C 2.50 -0.37 -0.47
C 1.67 -0.10 0.79
C 0.26 0.27 0.47
C -0.86 -0.47 0.55
C -1.03 -1.88 1.02
C -2.01 0.37 0.10
N -1.46 1.63 -0.40
O -1.13 1.13 -2.27
C -0.09 1.57 -0.16
H 2.07 -1.19 -1.03
H 3.52 -0.62 -0.21
H 2.51 0.51 -1.11
H 1.68 -0.98 1.43
H 2.13 0.70 1.37
H -1.39 -2.51 0.21
H -1.76 -1.94 1.82
H -0.09 -2.30 1.38
H -2.66 -0.09 -0.64
H -2.64 0.66 0.95
H -1.34 1.97 -2.71
H -0.04 1.39 -1.43
H 0.39 2.51 0.09

Product (Å), -40 kcal/mol from the start
C 2.93 -0.39 0.14
C 1.80 -0.12 1.14
C 0.49 0.08 0.47
C -0.61 -0.70 0.46
C -0.85 -2.00 1.15
C -1.64 -0.02 -0.39
N -1.03 1.21 -0.88
O -2.78 2.43 -2.83
C 0.16 1.24 -0.38
H 2.73 -1.30 -0.42
H 3.88 -0.50 0.65
H 3.03 0.43 -0.57
H 1.73 -0.94 1.85
H 2.05 0.77 1.73
H -1.11 -2.77 0.42
H -1.68 -1.92 1.85
H 0.03 -2.33 1.70
H -1.94 -0.63 -1.25
H -2.55 0.22 0.15
H -3.11 3.27 -2.50
H -2.13 2.14 -2.17
H 0.83 2.06 -0.59

Bond lengths, start to saddle to product (Å; atoms in order): N7–O8 1.45, 1.96, 2.89; C9–H21 1.09, 1.29, 3.04; O8–H21 2.35, 1.40, 0.97